Calculated reactions (gas phase, no zero-point energy; closed-shell steps only)

COC(O)(S)CP
* COC(=O)CP.S, activation energy 32.3 ± 0.5 kcal/mol  (loss of hydrogen sulfide)
* CO.OC(=S)CP, activation energy 34.4 ± 0.5 kcal/mol  (loss of methanol)
* COC(=S)CP.O, activation energy 38.4 ± 0.5 kcal/mol  (loss of water)
* CO.O=C(S)CP, activation energy 41.0 ± 0.5 kcal/mol  (loss of methanol)
* CO/C(O)=C/P.S, activation energy 45.1 ± 0.5 kcal/mol  (loss of hydrogen sulfide)
* COC(=O)S.CP, activation energy 78.1 ± 0.5 kcal/mol
CCCOC(=O)OCCF
* C=CC.O=C(O)OCCF, activation energy 52.2 ± 0.7 kcal/mol  (loss of propene)
* C=CF.CCCOC(=O)O, activation energy 55.5 ± 0.7 kcal/mol
* C=COC(=O)OCCC.F, activation energy 70.7 ± 0.7 kcal/mol  (loss of hydrogen fluoride)
* O=C(CCCO)OCCF, activation energy 98.9 ± 0.7 kcal/mol
* CCCO[C]O.O=CCF, activation energy 106.3 ± 0.7 kcal/mol
C#CCOC(=O)OCC(=O)OC
* C=C=COC(=O)OCC(=O)OC, activation energy 44.1 ± 0.5 kcal/mol  ([3,3] sigmatropic shift)
* C#CCOC(=O)O/C=C(/O)OC, activation energy 75.5 ± 0.5 kcal/mol  ([1,3] hydrogen shift)
* COC(=O)COC1(O)C=C=CO1, activation energy 100.7 ± 0.5 kcal/mol
* COC(=O)COC1OC=C=CO1, activation energy 101.7 ± 0.5 kcal/mol
CC(CS)C(N)=O
* C[C@H]1CS[C@@]1(N)O, activation energy 38.0 ± 0.5 kcal/mol
* CC(CS)C(=N)O, activation energy 48.1 ± 0.5 kcal/mol  ([1,3] hydrogen shift)
* C/C=C(\N)O.C=S, activation energy 50.6 ± 0.5 kcal/mol
* C=S.CCC(N)=O, activation energy 83.8 ± 0.5 kcal/mol
* CCCS.N=C=O, activation energy 87.4 ± 0.5 kcal/mol  (loss of isocyanic acid)
O=C(OCB(O)O)OCC(F)F
* O=C(O)OCB(O)OCC(F)F, activation energy 45.3 ± 0.9 kcal/mol
* O=C1OCB(O)O1.OCC(F)F, activation energy 60.6 ± 0.9 kcal/mol
* O=C=O.OB(O)COCC(F)F, activation energy 65.3 ± 0.8 kcal/mol  (loss of carbon dioxide)
* C=C(F)F.O=C(O)OCB(O)O, activation energy 67.4 ± 0.8 kcal/mol
* O=C1CO1.OB(O)OCC(F)F, activation energy 68.5 ± 0.8 kcal/mol
* F.O=C(O/C=C/F)OCB(O)O, activation energy 77.8 ± 0.8 kcal/mol  (loss of hydrogen fluoride)
* O=CC(F)F.O[C]OCB(O)O, activation energy 107.6 ± 0.8 kcal/mol
CO[C@]12CC[C@H](C=C1F)OC2
* C=O.COC1=C(F)C=CCC1, activation energy 41.4 ± 0.8 kcal/mol  (retro-[4+2] cycloaddition)
* CO[C@]1(C=O)CCC=C[C@@H]1F, activation energy 61.4 ± 0.8 kcal/mol
C=C(CC)SN1CC1
* C1=NC1.CCC(C)=S, activation energy 45.0 ± 0.6 kcal/mol
* C=C(CC)S/N=C/C, activation energy 50.4 ± 2.1 kcal/mol
* C=NCCC(=S)CC, activation energy 54.5 ± 0.6 kcal/mol
* C=CNSC(=C)CC, activation energy 55.8 ± 0.6 kcal/mol
ClCN=C1CC1
* C=NC1(Cl)CC1, activation energy 38.8 ± 0.4 kcal/mol  ([1,3] shift of a group)
* C=NC(=C)CCl, activation energy 39.8 ± 0.4 kcal/mol
* C=C1CN1CCl, activation energy 47.4 ± 2.0 kcal/mol  ([1,3] shift of a group)
* C=C(C)/N=C/Cl, activation energy 51.7 ± 2.0 kcal/mol
* C=C(C)/N=C\Cl, activation energy 53.8 ± 2.0 kcal/mol
* C=NC1=CC1.Cl, activation energy 56.6 ± 0.4 kcal/mol  (loss of hydrogen chloride)
COC(=O)OCc1ccc(C(F)(F)F)cc1
* C=O.O=COCc1ccc(C(F)(F)F)cc1, activation energy 96.1 ± 1.1 kcal/mol  (loss of formaldehyde)
COC(=O)COC(=O)OC
* COC1=COC(O)(OC)O1, activation energy 60.7 ± 0.4 kcal/mol
* COCC(=O)OC.O=C=O, activation energy 71.5 ± 0.4 kcal/mol  (loss of carbon dioxide)
* COC(=O)O/C=C(/O)OC, activation energy 75.3 ± 0.4 kcal/mol  ([1,3] hydrogen shift)
* CO.COC(=O)OC=C=O, activation energy 79.4 ± 0.4 kcal/mol  (loss of methanol)
* C=O.COC(=O)OCC=O, activation energy 85.1 ± 0.4 kcal/mol  (loss of formaldehyde)
* COC(=O)OC1(OC)CO1, activation energy 89.9 ± 0.4 kcal/mol
* COC(=O)COC1(O)CO1, activation energy 90.6 ± 0.4 kcal/mol
* C=O.COC(=O)OC[C]O, activation energy 107.4 ± 0.4 kcal/mol  (loss of formaldehyde)
* C=O.COC(=O)CO[C]O, activation energy 111.0 ± 0.4 kcal/mol  (loss of formaldehyde)
CCC(C)O/C(C)=N\S
* CC#[N+][S-].CCC(C)O, activation energy 40.0 ± 0.6 kcal/mol
* C=CCC.CC(=O)NS, activation energy 49.7 ± 0.6 kcal/mol
* C/C=C\C.CC(=O)NS, activation energy 50.1 ± 0.6 kcal/mol
* CCC(C)[SH+]/N=C(/C)[O-], activation energy 50.6 ± 0.6 kcal/mol  ([1,4] shift of a group)
* C/C(O)=N/S.C=CCC, activation energy 59.3 ± 0.6 kcal/mol
* C=C(NS)OC(C)CC, activation energy 64.9 ± 0.6 kcal/mol  ([1,3] hydrogen shift)
CC/C=C(\CC(C)O)C(=N)F
* CC/C=C(/C#N)CC(C)O.F, activation energy 49.6 ± 0.8 kcal/mol  (loss of hydrogen fluoride)
* CC/C=C(\C)C(=N)F.CC=O, activation energy 86.4 ± 0.8 kcal/mol  (loss of acetaldehyde)